Calculated relative energies of isomers, kJ/mol (gas phase, electronic energies; best shapes found; ±3 kJ/mol)

COCCC(Cl)NC(C)=O < COCC(Cl)CNC(C)=O < C=C(O)NC(Cl)CCOC
0, 18, 100

CC(C)(O)C(=O)/C(N)=C/C=S < CC(C)(O)C(=O)C(=N)C1CS1 < CC(C)(O)C(=O)C(=N)/C=C\S < CC(C)(O)C(=O)C(=N)CC=S < C=C(S)C(=N)C(=O)C(C)(C)O < CC1(C)O[C@](N)([C@@H]2CS2)C1=O
0, 23, 34, 39, 47, 52

CCC(Cl)CC#N < N=C1CCC(Cl)C1 < CCC(C#N)CCl < CCC(Cl)C=C=N < CC[C@H](Cl)[C@H]1C=N1
0, 6, 8, 111, 182

CN[Si@]1(N)CO[C@H](C)[C@H](C)O1 < C[C@H]1OC[Si@H](N(C)N)O[C@H]1C < C=C[C@@H](C)OC[Si@@H](O)N(C)N
0, 244, 284

CC(=O)C(Cl)CCS(C)(=O)=O < CS(=O)(=O)CCC(Cl)CC=O < CS(=O)(=O)CC[C@H](Cl)[C@H]1CO1
0, 29, 122

S/C=C1\OCC(Cl)=C1Cl < S=CC1=C(Cl)C(Cl)CO1 < ClS/C=C1/OCC=C1Cl < C/C(Cl)=C(/Cl)C(=O)C=S < O=C(C=S)[C@]1(Cl)C[C@@H]1Cl
0, 11, 23, 26, 68

FC(Cl)CCCl < C[C@H](Cl)[C@@H](F)Cl < FC(CCl)CCl < FCC(Cl)CCl
0, 1, 7, 11

C[C@]12CC[C@@]1(C)N=C(O)C2 < CC1(C)CCC1(C)N=C=O < C=C(C)CC/C(C)=N\C=O
0, 6, 63

OC1(F)CCNN1 < O[C@@H]1C[C@H](F)NN1 < O[C@H]1NNC[C@H]1F < NNCC(F)C=O
0, 22, 59, 102

CS(=O)([O-])=C1CCOC1 < C=C(CCO)S(=C)(=O)[O-] < C=C(CC[O-])S(C)(=O)=O < C=C([CH-]CO)S(C)(=O)=O < [CH-]=C(CCO)S(C)(=O)=O
0, 2, 14, 29, 56